O=C=NCC(F)(F)F with 16 partners: lowest calculated barriers found (gas phase, electronic energies; relative to separate molecules)

| partner | products | barrier (eV) | reaction energy (eV) |
|---|---|---|---|
| borane | BO/C=N/CC(F)(F)F | 0.16 ± 0.03 | -1.76 ± 0.03 |
| methylborane | CBO/C=N/CC(F)(F)F | 0.27 ± 0.03 | -1.81 ± 0.03 |
| boron trifluoride | O=C(F)N(CC(F)(F)F)B(F)F | 0.65 ± 0.04 | -0.08 ± 0.04 |
| hydrogen bromide | O=C(Br)NCC(F)(F)F | 0.89 ± 0.03 | -0.73 ± 0.03 |
| hydrogen chloride | O=C(Cl)NCC(F)(F)F | 1.05 ± 0.03 | -0.68 ± 0.03 |
| ozone | O=C=NC(OOO)C(F)(F)F | 1.12 ± 0.12 | -1.86 ± 0.10 |
| formonitrile oxide | FC(F)(F)C/N=c1/ocno1 | 1.16 ± 0.03 | -1.15 ± 0.03 |
| methanol | COC(=O)NCC(F)(F)F | 1.17 ± 0.03 | -1.24 ± 0.03 |
| hydroxylamine | NOC(=O)NCC(F)(F)F | 1.31 ± 0.03 | -1.10 ± 0.03 |
| silane | O=CN([SiH3])CC(F)(F)F | 1.36 ± 0.03 | -1.46 ± 0.03 |
| hydrogen sulfide | O=C(S)NCC(F)(F)F | 1.46 ± 0.03 | -0.79 ± 0.03 |
| dimethylamine | CN(C)/C(O)=N\CC(F)(F)F | 1.46 ± 0.03 | -0.41 ± 0.03 |
| hydrazine | NN/C(O)=N\CC(F)(F)F | 1.55 ± 0.03 | -0.43 ± 0.03 |
| ammonia | N/C(O)=N\CC(F)(F)F | 1.58 ± 0.03 | -0.42 ± 0.03 |
| methyl vinyl ether | COCCC(=O)/N=C\C(F)(F)F | 1.65 ± 0.04 | -0.14 ± 0.04 |
| hydrogen cyanide | N=CC(=O)/N=C\C(F)(F)F | 2.04 ± 0.03 | 0.54 ± 0.03 |